Calculated reactions (gas phase, electronic energies; products apart)

O=[C:1]1[CH:2](OO)N=C=C[N:3]1[F:4] → [O-]/[C:1](=[N:3]/C=C=[N+]=[CH:2]OO)[F:4] (rearrangement): broken C1–C2, N3–F4; formed C1–F4; reaction energy -51.4 ± 0.7 kcal/mol; activation energy 12.6 ± 0.7 kcal/mol

O=C1N(F)[CH:5]=C=[N:4][CH:1]1[O:2][OH:3] → O=C(N(F)[CH:5](C#[N:4])[OH:3])[CH:1]=[O:2] (rearrangement): broken C1–N4, O2–O3; formed O3–C5; reaction energy -101.3 ± 0.7 kcal/mol; activation energy 32.2 ± 2.1 kcal/mol

C=C1CC[S:1][CH:2](C)[NH:3]1 → C=C(CC[SH:1])/[N:3]=[CH:2]/C (rearrangement): broken S1–C2, N3–H4; formed S1–H4; reaction energy +14.3 ± 0.6 kcal/mol; activation energy 50.2 ± 0.6 kcal/mol

C=C1CC[S:1][CH:2](C)[NH:3]1 → C=C(CC[SH:1])/[N:3]=[CH:2]\C (rearrangement): broken S1–C2, N3–H4; formed S1–H4; reaction energy +15.5 ± 0.6 kcal/mol; activation energy 50.2 ± 0.6 kcal/mol

C1CC(=[CH2:1])[NH:4][CH:2]([CH3:3])S1 → C(CC([CH3:1])=[NH:4])S[CH:2]=[CH2:3] (rearrangement): broken C2–N4, C3–H5; formed C1–H5; reaction energy +12.8 ± 0.6 kcal/mol; activation energy 58.2 ± 0.6 kcal/mol

CC1SCCC(=[CH2:1])[NH:2]1 → CC1SCCC([CH3:1])=[N:2]1 ([1,3] hydrogen shift): broken N2–H3; formed C1–H3; reaction energy -6.7 ± 0.6 kcal/mol; activation energy 61.0 ± 0.6 kcal/mol

C=C1CCS[CH:1]([CH3:2])[NH:3]1 → C=C(CCS[CH:1]=[CH2:2])[NH2:3] (rearrangement): broken C1–N3, C2–H4; formed N3–H4; reaction energy +16.1 ± 0.6 kcal/mol; activation energy 78.8 ± 0.6 kcal/mol

C=C1NC(C)[S:3][CH2:2][CH2:1]1 → C=C(NC(C)[SH:3])[CH:1]=[CH2:2] (rearrangement): broken C1–H4, C2–S3; formed S3–H4; reaction energy +14.7 ± 0.6 kcal/mol; activation energy 82.9 ± 2.1 kcal/mol

C[SiH2:1][C:2](O)(C=O)[C:3](=O)[F:4] → C[SiH2:1][F:4].O=C[C:2](O)=[C:3]=O (fragmentation): broken Si1–C2, C3–F4; formed Si1–F4; reaction energy -4.3 ± 0.6 kcal/mol; activation energy 38.6 ± 0.6 kcal/mol

C[SiH2:1][C:2](O)(C(=O)F)[CH:3]=O → C/[SiH:1]=[C:2](\O)C(=O)F.O=[CH2:3] (loss of formaldehyde): broken Si1–H4, C2–C3; formed C3–H4; reaction energy +42.4 ± 0.6 kcal/mol; activation energy 52.5 ± 0.6 kcal/mol

C[SiH2:1]C(C=O)(C(=O)F)[OH:2] → C[Si@@H:1]1[C@@](C=O)(C(=O)F)[O:2]1.[H:3][H:4] (loss of hydrogen): broken Si1–H3, O2–H4; formed Si1–O2, H3–H4; reaction energy +22.1 ± 0.6 kcal/mol; activation energy 63.8 ± 0.6 kcal/mol

C[SiH2][C:1](C(=O)F)([OH:2])[CH:3]=O → C[SiH2][C:1](C(=O)F)=[O:2].[H:4][H:5].[O+]#[C-:3] (fragmentation): broken C1–C3, O2–H4, C3–H5; formed H4–H5; reaction energy +34.3 ± 0.6 kcal/mol; activation energy 69.5 ± 0.6 kcal/mol

COC(C)=[C:1]=N[CH:2](C)[S:3][CH3:4] → CO/C(C)=[CH:1]/N=[CH:2]/C.[S:3]=[CH2:4] (fragmentation): broken C2–S3, C4–H5; formed C1–H5; reaction energy +7.6 ± 0.7 kcal/mol; activation energy 37.5 ± 0.7 kcal/mol

CSC(C)N=C=[C:2]([O:1]C)[CH3:3] → CSC(C)N=C=[C:2]=[CH2:3].C[OH:1] (loss of methanol): broken O1–C2, C3–H4; formed O1–H4; reaction energy +27.6 ± 0.7 kcal/mol; activation energy 78.5 ± 0.7 kcal/mol